Easiest computed reactions found for N=CCC=O, by partner (gas phase, electronic energies; relative to separate molecules; closed-shell steps only; from a machine-learned potential, ±2 kJ/mol)

- trimethylphosphine → CP(C)CC(O)CC=N (barrier 317 kJ/mol, reaction energy -59 kJ/mol)
- hydrogen cyanide → N=CN/C=C\C=O (barrier 149 kJ/mol, reaction energy -106 kJ/mol)
- hydroxylamine → N=CCC(O)NO (barrier 127 kJ/mol, reaction energy -67 kJ/mol)
- 1-methoxybutadiene → CO[C@H]1C=CC[C@@H](CC=N)O1 (barrier 83 kJ/mol, reaction energy -116 kJ/mol)
- trimethylamine → CN(C)CC(O)CC=N (barrier 327 kJ/mol, reaction energy -70 kJ/mol)
- hydrazine → N=CCC(O)NN (barrier 108 kJ/mol, reaction energy -73 kJ/mol)
- furan → O=CC[C@H]1N[C@H]2C=C[C@@H]1O2 (barrier 112 kJ/mol, reaction energy -17 kJ/mol)
- water → N=CCC(O)O (barrier 153 kJ/mol, reaction energy -57 kJ/mol)